Lowest calculated barriers found (gas phase, electronic energies; reactants and products apart; closed-shell steps only; ±0.6 kcal/mol)

reaction, barrier, reaction energy (kcal/mol)
CP(C)C.FCF>>CP(C)CCF.F  88.8  -5.4
CP(C)C.O=C(O)CF>>C.CP(C)OC(=O)CF  65.6  -9.3
CP(C)C.O=C(O)CF>>CP(C)CC(O)(O)CF  78.9  -4.0
CP(C)C.O=C(O)CF>>CP(C)OC(C)(O)CF  85.9  -11.1
C=CO.CC(=O)CCF>>CC(O)(CC=O)CCF  18.2  -20.4
C=CO.CC(=O)CCF>>C/C(=C\CF)OC(C)O  39.8  -10.2
C=CO.O=C(O)CCF>>CC(O)OC(=O)CCF  24.5  -23.4
C=CO.O=C(O)CCF>>O=CCC(O)(O)CCF  26.4  -10.4
C=CO.O=C(O)CCF>>C=COC(O)(O)CCF  38.3  0.9
C=CO.O=C(O)CCF>>CC(O)O/C(O)=C\CF  40.5  3.3
C=CO.O=C(O)CCF>>OCCO/C(O)=C\CF  52.1  13.1